Computed reactions, easiest found (gas phase, no zero-point energy; reactants and products apart; closed-shell steps only)

{"reactant": "CO.COC", "reactions_kcal_mol": [{"product": "C=O.COC.[H][H]", "barrier": 74, "reaction_energy": 29, "error": 1, "type": "loss of hydrogen"}, {"product": "C.C=O.CO", "barrier": 88, "reaction_energy": 4, "error": 1, "type": "loss of methane"}, {"product": "COCOC.[H][H]", "barrier": 97, "reaction_energy": 12, "error": 1}, {"product": "CCO.CO", "barrier": 99, "reaction_energy": -12, "error": 2}]}

{"reactant": "COCC1CCC1.NO", "reactions_kcal_mol": [{"product": "COC(O)C1CCC1.N", "barrier": 73, "reaction_energy": -47, "error": 2}]}

{"reactant": "CN.COCCOC", "reactions_kcal_mol": [{"product": "CNCOCCOC.[H][H]", "barrier": 106, "reaction_energy": 13, "error": 2}]}

{"reactant": "CC1CN1OC#N", "reactions_kcal_mol": [{"product": "CC1=NC1.N=C=O", "barrier": 19, "reaction_energy": -38, "error": 1, "type": "loss of isocyanic acid"}, {"product": "CC1C=N1.N=C=O", "barrier": 19, "reaction_energy": -33, "error": 1, "type": "loss of isocyanic acid"}, {"product": "C=CCNOC#N", "barrier": 58, "reaction_energy": -5, "error": 1}]}